Calculated reactions, lowest barriers found (gas phase, electronic energies; reactants and products apart; closed-shell steps only)

BCC(C)(C)Cl.COC(O)SF

| product | barrier (kcal/mol) | reaction energy (kcal/mol) | kind |
|---|---|---|---|
| CC(C)(Cl)CBF.COC(O)S | 18.0 ± 0.8 | -68.5 ± 0.8 |  |


CC(C)([SiH3])ON

| product | barrier (kcal/mol) | reaction energy (kcal/mol) | kind |
|---|---|---|---|
| CC(C)=O.N[SiH3] | 41.2 ± 0.4 | -51.4 ± 0.4 | loss of acetone |
| CC(C)[SiH2]ON | 53.0 ± 0.4 | -35.5 ± 0.4 |  |
| C=C(C)[SiH3].NO | 60.1 ± 0.4 | 15.5 ± 0.4 |  |
| CC(C)=[SiH2].NO | 67.2 ± 0.4 | 34.1 ± 0.4 |  |


C#CCC(=C)/C(O)=C/N

| product | barrier (kcal/mol) | reaction energy (kcal/mol) | kind |
|---|---|---|---|
| C#CC/C(C)=C(/[O-])C=[NH2+] | 43.2 ± 0.7 | 12.8 ± 0.7 | [1,4] hydrogen shift |
| C=C1CC(=C)/C(=C/N)O1 | 61.0 ± 0.7 | -25.2 ± 0.7 |  |
| N/C=C(\O)C1=CC=CC1 | 70.4 ± 0.6 | -36.1 ± 0.6 |  |
| C#CC/C(C)=C(\O)C=N | 74.0 ± 2.1 | -1.6 ± 0.6 | [1,5] hydrogen shift |


C=NC(C=C=CC)CN

| product | barrier (kcal/mol) | reaction energy (kcal/mol) | kind |
|---|---|---|---|
| C#CC(C)C/N=C/CN | 32.4 ± 0.6 | -1.6 ± 0.6 | [3,3] sigmatropic shift |
| C#N.C/C=C/C=C\CN | 43.1 ± 0.6 | -10.8 ± 0.6 | loss of hydrogen cyanide |


O[C@H]1CC=C=C2C[C@@]21S

| product | barrier (kcal/mol) | reaction energy (kcal/mol) | kind |
|---|---|---|---|
| OC1CCC#CCC1=S | 18.2 ± 0.7 | -30.6 ± 0.6 |  |
| C=C(S)C#CCCC=O | 64.9 ± 0.7 | -38.3 ± 0.6 |  |